[1,3] shift of a group, calculated (electronic energies, gas phase; closed-shell steps only)

(barrier, reaction energy; kJ/mol)
CCCC(=C=O)C(F)Br | CCC/C(=C\F)C(=O)Br | 107 ± 3 | -52 ± 3
CCC#COC(C)(C)N | CCC(=C=O)C(C)(C)N | 132 ± 3 | -112 ± 3
CC1(C)[C@@H](C(Cl)=C=O)[C@H]1O | CC1(C)C=C(Cl)C(=O)C1O | 179 ± 4 | -163 ± 3
O=C1[C@H]2O[C@H]2N1C#CCl | O=C1C(Cl)=C=N[C@@H]2O[C@H]12 | 201 ± 3 | -50 ± 3
CC(C)=C(O)C(C)[SiH3] | C/C=C(\O)C(C)(C)[SiH3] | 203 ± 3 | 1 ± 2
COC(=S)C(C)(F)Br | CSC(=O)C(C)(F)Br | 209 ± 2 | -62 ± 2
NC1=CC1(O)O | NC1(O)C=C1O | 220 ± 2 | 27 ± 2
CCO/C(C)=N/C | CCN(C)C(C)=O | 229 ± 2 | -68 ± 2
C/N=C(\F)OC | CN(C)C(=O)F | 244 ± 2 | -100 ± 2
CC#CC1(Br)CO1 | CC1=C=C(Br)CO1 | 248 ± 2 | 21 ± 2
C=C(OC(C)=C(C)C)SC | CSC(=O)CC(C)=C(C)C | 261 ± 3 | -109 ± 3
O=C=C/C=C/CO | C=CC(O)C=C=O | 272 ± 2 | 15 ± 1
C[C@H]1C[C@@]1(C)C#CC=N | CC1=C=C(C=N)CC1C | 272 ± 9 | 77 ± 9
CC#CC(F)=C=N | CC(F)=C=C=C=N | 308 ± 2 | 4 ± 2
CC(N)N(C)C(N)=O | CO/C(N)=N/C(C)N | 324 ± 2 | 71 ± 2